Calculated reactions, lowest barriers found (electronic energies, gas phase; products apart; from a machine-learned potential, ±2 kJ/mol)

reactant: F[C@@]1(Cl)CC[C@@H](Cl)O1
product: Cl.FC1=CCC(Cl)O1
reaction energy: 103 kJ/mol
barrier: 177 kJ/mol

reactant: F[C@@]1(Cl)CC[C@@H](Cl)O1
product: Cl.FC1(Cl)CC=CO1
reaction energy: 84 kJ/mol
barrier: 213 kJ/mol

reactant: F[C@@]1(Cl)CC[C@@H](Cl)O1
product: O=C(F)CCC(Cl)Cl
reaction energy: -34 kJ/mol
barrier: 244 kJ/mol

reactant: F[C@@]1(Cl)CC[C@@H](Cl)O1
product: ClC1=CCC(Cl)O1.F
reaction energy: 90 kJ/mol
barrier: 266 kJ/mol

reactant: F[C@@]1(Cl)CC[C@@H](Cl)O1
product: O=C(Cl)CCC(F)Cl
reaction energy: -12 kJ/mol
barrier: 321 kJ/mol

reactant: F[C@@]1(Cl)CC[C@@H](Cl)O1
product: F[C@H]1O[C@H](Cl)C[C@H]1Cl
reaction energy: 12 kJ/mol
barrier: 329 kJ/mol

reactant: F[C@@]1(Cl)CC[C@@H](Cl)O1
product: F[C@@]1(CCl)C[C@@H](Cl)O1
reaction energy: 70 kJ/mol
barrier: 383 kJ/mol